Computed reactions, easiest found (gas phase, electronic energies; reactants and products apart; closed-shell steps only)

product, barrier, reaction energy (kcal/mol)

Start: C=COC1NS1.CC1=CN1C
C=COC1SN1C1[C-](C)[NH+]1C	21 ± 1	-8 ± 1
C=CO[C@H]1SN1[C@H]1[C@H](C)N1C	27 ± 1	-57 ± 1
C=C1[C@H](CCO[C@@H]2NS2)N1C	28 ± 1	-50 ± 1


Start: CC(C)[C@H]1CNN[C@H]1N
CC(C)C(C=N)CNN	55 ± 1	14 ± 1
CC(C)C1C=NNC1.N	65 ± 1	5 ± 1
C=N.CC(C)C=C(N)N	84 ± 1	8 ± 1


Start: C1=NPCC1.C=C(N)C1NO1
N=C(C[C@H]1CCPN1)[C@@H]1NO1	29 ± 1	-23 ± 1
C[C@](N)([C@H]1NO1)N1C=CCP1	34 ± 1	-18 ± 1
C=C(N[C@H]1CCPN1)[C@@H]1NO1	41 ± 1	-16 ± 1
N[C@H](CP1CCC=N1)[C@@H]1NO1	44 ± 1	-27 ± 1


Start: CCC(C)(N)/C(O)=N/OCCl
CCC(C)(N)N=C=O.OCCl	44 ± 1	-28 ± 1
CCC(C)(N)C(=O)NOCCl	66 ± 1	-1 ± 1
CC[C@]1(C)N[C@]1(O)NOCCl	68 ± 1	28 ± 1
C/C(N)=C(\O)NOCCl.C=C	70 ± 1	46 ± 1
CCC(C)(N)C(=O)N=O.CCl	71 ± 2	37 ± 2
CCC(C)=N.O[C]NOCCl	72 ± 1	56 ± 1
C=C(CC)/C(O)=N/OCCl.N	76 ± 1	16 ± 1
CC[C@](C)(N)/C(O)=N/[C@H](O)Cl	87 ± 2	-33 ± 1


Start: CC[C@]1(OC)C[C@@H](F)N1
CCC1(OC)CC=N1.F	52 ± 1	18 ± 1
C=C(CC)OC.N=CF	59 ± 1	14 ± 1
CCC1=NC(F)C1.CO	61 ± 1	20 ± 1
CCC1=CC(F)N1.CO	67 ± 1	30 ± 1
CCC(=O)CC(F)NC	74 ± 1	-19 ± 1


Start: CC1(C)C(N)ON1C=O
CC(C)(C=N)N(O)C=O	35 ± 1	-5 ± 1
C=C(C)C(N)O/N=C/O	48 ± 1	5 ± 1
CC(C)=NC=O.NC=O	49 ± 2	-38 ± 1


Start: COC(C)(Cl)/C(C)=C/N
C/C(Cl)=C(\C)CN.C=O	52 ± 1	20 ± 1
C/C(Cl)=C(/C)CN.C=O	56 ± 1	20 ± 1
CO[C@](C)(Cl)[C@H](C)C=N	69 ± 1	0 ± 1


Start: BN1NC1(B)Cl
B[N+]12[BH2-]C1(Cl)N2	2 ± 1	2 ± 1


Start: C=C1C2=NN(O)NNN12.N=C/C(Cl)=C\N
CC1(C(Cl)(C=N)C=N)C2=NN(O)NNN21	56 ± 1	-21 ± 1


Start: CCC(F)C#CBr
C=C.FC=C=CBr	58 ± 1	26 ± 1
C/C=C\C#CBr.F	61 ± 1	8 ± 1
C/C=C/C#CBr.F	61 ± 1	8 ± 1
CCC=C=C(F)Br	65 ± 1	-2 ± 1
FC1C=C(Br)CC1	76 ± 1	-39 ± 1


Start: C#CCN(N)/C(P)=C(/C)N
C=C=CC(C)(N)/C(P)=N/N	34 ± 1	-12 ± 1
C#CCN(N)C(=P)C(C)N	55 ± 1	2 ± 1
CC1([NH3+])C=C=CN(N)[C-]1P	63 ± 1	43 ± 1


Start: N#C/C=C/C[O-]
N#C/[C-]=C/CO	11 ± 1	3 ± 1
N#C[CH-]CC=O	20 ± 1	-7 ± 1
N#C/C=[C-]/CO	37 ± 1	15 ± 1
N#CC1[CH-]CO1	56 ± 1	46 ± 1
[C-]#[N+]/C=C/C[O-]	65 ± 1	25 ± 1